Isomers, calculated energies in eV (gas phase, no zero-point energy; best shapes found; machine-learned potential, ±0.03 eV)

| isomer | energy |
|---|---|
| C=C1C=C(Br)C2(C)CN12 | 0.00 |
| CC1=C(Br)C2CC2=NC1 | 0.69 |
| C[C@H]1C=N[C@]23C[C@H]2[C@]13Br | 0.81 |

| isomer | energy |
|---|---|
| C=C(O)/C(=C/O)C(=O)Br | 0.00 |
| O=C(Br)[C@H]1C(=O)C[C@H]1O | 0.14 |
| C=C(O)/C(C=O)=C(/O)Br | 0.34 |
| C=C1OC(O)(Br)/C1=C\O | 1.27 |

| isomer | energy |
|---|---|
| C=C1CC(O)C(=O)CS1 | 0.00 |
| C=C(C)SCC(=O)C=O | 0.70 |
| C=C1OCC(=S)CC1O | 0.86 |
| C=C(CC=O)SCC=O | 0.87 |
| C=C1CO/C(=C\O)CS1 | 0.96 |
| C=C=CC(O)C(=O)CS | 1.54 |
| O=C1CS[C@H]2CO[C@H]1C2 | 3.40 |

| isomer | energy |
|---|---|
| O/C=N\C1=NCC=C1 | 0.00 |
| C1=NC2=NCCC2O1 | 0.53 |
| C=NC1=NCCC1=O | 0.67 |
| C1=NC2=NCOC2C1 | 0.89 |
| [C-]#[N+]C1=NCCC1O | 1.23 |
| c1nc(N2CC2)co1 | 1.32 |
| C1=N[C@H]2N3CC[C@]23O1 | 2.07 |
| C1=NC2=[NH+][CH-]CC2O1 | 2.12 |
| O=C/N=C1\C2CCN12 | 2.65 |

| isomer | energy |
|---|---|
| C[C@@H]1COCCC(=S)N[C@H]1C | 0.00 |
| CCO[C@H]1C(S)=N[C@@H](C)[C@@H]1C | 0.21 |
| C[C@H]1[C@H](C)N[C@@]2(S)CCO[C@H]12 | 0.51 |
| C[C@H]1[C@H](C)[NH2+][C@@]2([S-])CCO[C@H]12 | 1.31 |

| isomer | energy |
|---|---|
| C=C1CNC(=O)C1=C | 0.00 |
| C#CC(=C)C(=O)NC | 1.30 |
| C#CC(=C)/C(O)=N\C | 2.09 |
| CNC1=C2CC2=CO1 | 3.70 |